Calculated reaction energies (gas phase, electronic energies; reactants and products apart; closed-shell steps only; from a machine-learned potential, ±0.5 kcal/mol)

reactant: CCC(=O)[C:1]#[N:2].C[PH:3]C(=O)CF
product: CCC(=O)[C:1](=[NH:2])[P:3](C)C(=O)CF
bonds: broken P3–H4; formed C1–P3, N2–H4
reaction energy: -14 kcal/mol

* * *

reactant: FC1=[CH:1]O[NH:2]1.O=CS[C:3]1=[N:4]C1
product: O=CS[C@@:3]1([C@@H:1]2O[N:2]=C2F)C[NH:4]1
bonds: broken N2–H5; formed C1–C3, H5–N4
reaction energy: -50 kcal/mol

reactant: C1N=C1S[CH:4]=[O:3].FC1=[CH:1]O[NH:2]1
product: FC1=[N:2]O[C@H:1]1[C@H:4](SC1=NC1)[OH:3]
bonds: broken N2–H5; formed C1–C4, H5–O3
reaction energy: -32 kcal/mol

reactant: FC1=CO[NH:1]1.O=[CH:2][S:3]C1=NC1
product: C1N=C1[SH:3].O=[CH:2][N:1]1OC=C1F
bonds: broken N1–H4, C2–S3; formed N1–C2, H4–S3
reaction energy: 1 kcal/mol

reactant: F[C:1]1=[CH:2]ON1.O=CSC1=[N:3][CH2:4]1
product: O=CSC1=[CH:4][N:3]1[C@H:2]1ON[C@@H:1]1F
bonds: broken C4–H5; formed C1–H5, C2–N3
reaction energy: -3 kcal/mol

* * *

reactant: F[C@@:1]1([Cl:2])[NH:3][C@@H:4]2C[N:5]12
product: F[C:1]1=[N:5]C[CH:4]=[N:3]1.[ClH:2]
bonds: broken C1–Cl2, N3–H6, C4–N5; formed Cl2–H6
reaction energy: -33 kcal/mol

reactant: Cl[C@:2]1([F:1])N[C@@H:3]2C[N:4]12
product: Cl[C:2]1=[N:4]C[CH:3]([F:1])N1
bonds: broken F1–C2, C3–N4; formed F1–C3
reaction energy: -48 kcal/mol

* * *

reactant: C[C:1](C)(C#C[OH:3])[F:2]
product: C[C:1](C)=C=C=[O:3].[FH:2]
bonds: broken C1–F2, O3–H4; formed F2–H4
reaction energy: -6 kcal/mol

reactant: C[C:1](C)(C#[C:3]O)[F:2]
product: C[C:1](C)=C=[C:3](O)[F:2]
bonds: broken C1–F2; formed F2–C3
reaction energy: -7 kcal/mol

reactant: C[C:1](C#CO)([CH3:2])[F:3]
product: C[C:1](C#CO)=[CH2:2].[FH:3]
bonds: broken C1–F3, C2–H4; formed F3–H4
reaction energy: 13 kcal/mol

reactant: CC(C)(F)[C:1]#C[OH:2]
product: CC(C)(F)[CH:1]=C=[O:2]
bonds: broken O2–H3; formed C1–H3
reaction energy: -33 kcal/mol

reactant: C[C:2](F)(C#[C:3]O)[CH3:1]
product: C[C:2](F)=C=[C:3](O)[CH3:1]
bonds: broken C1–C2; formed C1–C3
reaction energy: -10 kcal/mol

reactant: CC(F)([CH3:1])[C:2]#[C:3]O
product: CC1(F)[CH2:1]/[C:2]1=[CH:3]\O
bonds: broken C1–H4; formed C1–C2, C3–H4
reaction energy: -2 kcal/mol